Computed reactant, transition state and product (electronic energies, gas phase; machine-learned potential, ±0.7 kcal/mol)

CC(C)(CN)/N=C(\O)OCO → C=O.CC(C)(CN)NC(=O)O (loss of formaldehyde)

25
reactant, positions in Å
C -0.58 -0.03 -2.09
C -0.61 -0.41 -0.61
C -2.06 -0.41 -0.14
C -0.03 -1.82 -0.42
N 0.07 -2.16 0.99
N 0.08 0.59 0.22
C 1.32 0.86 0.12
O 2.26 0.30 -0.67
O 1.91 1.79 0.86
C 1.01 2.54 1.69
O 0.45 1.77 2.69
H -1.02 0.96 -2.23
H 0.43 -0.00 -2.51
H -1.16 -0.75 -2.67
H -2.11 -0.72 0.90
H -2.47 0.60 -0.23
H -2.66 -1.09 -0.74
H 0.93 -1.93 -0.96
H -0.71 -2.52 -0.90
H 0.42 -3.10 1.11
H 0.71 -1.54 1.47
H 1.87 -0.43 -1.15
H 0.26 2.99 1.04
H 1.64 3.29 2.15
H -0.16 1.18 2.23

25
transition state, 14.9 kcal/mol above the reactant
C -0.69 -0.11 -2.02
C -0.60 -0.44 -0.53
C -2.00 -0.42 0.07
C 0.02 -1.84 -0.33
N 0.15 -2.16 1.08
N 0.16 0.59 0.20
C 1.40 0.94 0.02
O 2.23 0.39 -0.87
O 1.95 1.87 0.70
C 0.91 2.63 1.73
O 0.11 1.77 2.29
H -1.12 0.87 -2.15
H 0.28 -0.12 -2.53
H -1.33 -0.84 -2.52
H -1.96 -0.66 1.13
H -2.44 0.57 -0.05
H -2.63 -1.15 -0.43
H 0.97 -1.92 -0.89
H -0.66 -2.56 -0.79
H 0.55 -3.08 1.20
H 0.76 -1.49 1.55
H 1.80 -0.37 -1.27
H 0.47 3.31 1.00
H 1.64 3.11 2.37
H -0.16 1.08 1.24

25
product, -4.4 kcal/mol relative to the reactant
C -0.65 -0.24 -1.85
C -0.45 -0.62 -0.39
C -1.80 -0.62 0.33
C 0.17 -2.02 -0.29
N 0.48 -2.38 1.08
N 0.37 0.37 0.33
C 1.55 0.94 -0.04
O 2.32 0.24 -0.91
O 1.95 2.00 0.40
C 0.05 3.54 1.48
O -0.95 2.86 1.50
H -1.15 0.72 -1.92
H 0.29 -0.17 -2.40
H -1.27 -0.99 -2.35
H -1.68 -0.95 1.36
H -2.23 0.38 0.30
H -2.48 -1.30 -0.17
H 1.03 -2.10 -0.98
H -0.56 -2.73 -0.68
H 0.84 -3.32 1.13
H 1.18 -1.75 1.46
H 1.93 -0.61 -1.08
H 0.27 4.23 0.66
H 0.79 3.50 2.29
H -0.17 0.99 0.93

Changing bonds at start, saddle and product (Å; atoms numbered as listed): O9–C10 1.44, 1.65, 2.67; O11–H25 0.97, 1.29, 2.11; N6–H25 2.11, 1.20, 1.01


C=C[C@H](CCl)C[C@H](S)C=C → C=C[C@H](CCl)C[C@@H]1S[C@@H]1C

23
reactant, positions in Å
C -0.08 3.19 -0.85
C -0.16 2.12 -0.06
C -0.85 0.85 -0.47
C 0.08 -0.38 -0.54
C 0.28 -1.20 0.73
C 1.12 -2.42 0.53
C 1.77 -2.76 -0.58
C -2.07 0.65 0.42
Cl -3.05 -0.76 -0.10
S 0.96 -0.26 2.16
H 0.43 4.09 -0.53
H -0.51 3.19 -1.84
H 0.29 2.14 0.93
H -1.23 1.00 -1.49
H 1.05 -0.05 -0.92
H -0.34 -1.07 -1.27
H -0.69 -1.52 1.11
H 1.21 -3.06 1.41
H 2.36 -3.66 -0.61
H 1.73 -2.17 -1.48
H -2.72 1.51 0.37
H -1.79 0.48 1.46
H 2.17 -0.04 1.62

23
transition state, 52.3 kcal/mol above the reactant
C -0.19 3.13 -0.88
C -0.25 2.04 -0.13
C -1.00 0.80 -0.54
C -0.09 -0.45 -0.65
C 0.16 -1.20 0.65
C 1.10 -2.33 0.60
C 2.32 -2.17 -0.06
C -2.17 0.61 0.41
Cl -3.20 -0.79 -0.05
S 1.16 -0.35 1.95
H 0.35 4.01 -0.56
H -0.67 3.18 -1.85
H 0.25 2.01 0.83
H -1.41 0.98 -1.54
H 0.85 -0.13 -1.09
H -0.56 -1.15 -1.34
H -0.78 -1.50 1.12
H 0.96 -3.11 1.33
H 3.09 -2.91 0.08
H 2.35 -1.60 -0.98
H -2.82 1.49 0.39
H -1.84 0.44 1.43
H 2.36 -1.16 0.86

23
product, -7.7 kcal/mol relative to the reactant
C -0.22 3.29 -0.29
C -0.33 2.05 0.20
C -0.94 0.91 -0.56
C -0.01 -0.32 -0.62
C 0.17 -1.04 0.69
C 1.26 -2.03 0.88
C 2.27 -2.33 -0.19
C -2.29 0.60 0.07
Cl -3.12 -0.77 -0.73
S 1.46 -0.51 1.86
H 0.21 4.09 0.29
H -0.56 3.52 -1.29
H 0.01 1.85 1.21
H -1.12 1.23 -1.58
H 0.96 0.01 -1.01
H -0.43 -1.03 -1.34
H -0.76 -1.31 1.18
H 1.00 -2.88 1.50
H 3.16 -2.79 0.25
H 1.85 -3.04 -0.91
H -2.96 1.45 -0.02
H -2.20 0.34 1.12
H 2.58 -1.44 -0.72

Changing bonds at start, saddle and product (Å; atoms numbered as listed): S10–H23 1.34, 1.82, 2.96; C6–S10 2.71, 2.40, 1.82; C7–H23 3.52, 1.37, 1.09